Calculated relative energies of isomers, kcal/mol (electronic energies, gas phase; best shapes found; machine-learned potential, ±0.6 kcal/mol)

isomer,energy
C=C(O)CC(C)C(=O)CC,0.0
C/C=C1/OC[C@@](C)(O)[C@@H]1C,4.8
C=C1COC(CC)(CC)O1,8.0
C=C(O)CO/C(=C/C)CC,23.3
C=C(O)[CH-][O+]=C(CC)CC,65.1

isomer,energy
C/C=C1\CC(C)N(C)C1,0.0
C=C1CN(C)[C@@H](C)[C@@H]1C,0.2
C=CC(=C)CN(C)CC,19.4
CCN(C)CC1=CCC1,28.8
C/C=C1/CC1N(C)CC,37.1

isomer,energy
C=C1CC[C@@H](C)[C@H](C)[C@@H]1C,0.0
C/C=C(\C)CC/C(C)=C/C,18.2
C=C(C)[C@@H](C)[C@@H](C)C(=C)C,20.1

isomer,energy
C[C@@]1(O)NCN(N)[C@@]1(C)O,0.0
CC(=O)C(C)(O)N(N)CN,3.2
C[C@@]1(O)O[C@]1(C)N(N)CN,20.5

isomer,energy
CC/C=C(/O)NC,0.0
CCC/C(C)=N/O,15.3
CC/C=C(\C)NO,30.8

isomer,energy
C=C[C@@]1(N)OC[C@]1(C)O,0.0
C=C[C@@]1(N)O[C@]1(C)CO,2.3
CC1=C(N)C(C)(CO)O1,4.7
C=C=C(N)C(C)(O)CO,7.2

isomer,energy
C/C=[BH-]\C(=[OH+])C#CCl,0.0
C[C@@H]1B[C@@]1(O)C#CCl,7.7
CC1[BH-]2[OH+]C21C#CCl,8.1

isomer,energy
CC(CBr)CSSC(F)=S,0.0
CC(Br)CCSSC(F)=S,0.0
FC(=S)CC(CBr)CSS,2.7

isomer,energy
CO[C@@]1(C)NC(=O)[C@H](N)[C@H]1C,0.0
CO[C@@]1(C)N=C(O)[C@H](N)[C@H]1C,13.0
CO[C@@](C)(N=C=O)[C@H](C)CN,16.9
CO[C@@]1(C)NC(O)=C(N)[C@H]1C,25.9

isomer,energy
NN1C(=O)CSC1C=C=S,0.0
N/N=C1/CSC=CC(=S)O1,6.4
C=C1OC(=S)C(C=S)N1N,19.6
N=NC(=O)CS/C=C\C=S,23.0